Loss of formic acid, calculated reaction energy (electronic energies, gas phase; products apart; closed-shell steps only; ±0.6 kcal/mol)

(reaction energy; kcal/mol)
COC(OC=O)PO>>CO/C=P\O.O=CO  +10
O=COC1(C2CC2)CN1>>C1=C(C2CC2)N1.O=CO  +53
C[C@@]1(C=S)CO[C@H]1O>>CC1=CSC1.O=CO  -9
C=C(S)C(=O)O>>C=C=S.O=CO  +29
O=COC1(C2CC2)CN1>>C1N=C1C1CC1.O=CO  +20